Loss of hydrogen fluoride, calculated barrier and reaction energy (gas phase, electronic energies; products apart; closed-shell steps only)

(barrier, reaction energy; kcal/mol)
CC=C=C(F)C(F)F → C=CC#CC(F)F.F: 71.9 ± 0.6, +11.2 ± 0.6
CO[C@@]1(F)CC[C@H](O)C1 → COC1=CC(O)CC1.F: 50.2 ± 0.6, +16.6 ± 0.6
C=CC(F)(C#N)C(=C)F → C=C=C(C#N)C(=C)F.F: 73.5 ± 0.6, +13.9 ± 0.6
C=CC(C)(C)C(F)C=O → C=CC(C)(C)C=C=O.F: 77.2 ± 0.6, +10.1 ± 0.6
FC1=C(CP)CCN1 → F.PCC1=C=NCC1: 94.0 ± 0.6, +71.6 ± 2.1
COCCC(C)(F)CO → COC/C=C(/C)CO.F: 56.9 ± 0.6, +19.4 ± 0.6
F[C@@]1(N2CSC2)C[C@H]1Br → BrC1C=C1N1CSC1.F: 54.0 ± 0.7, +27.9 ± 0.6
C=C1CCNC1(F)Cl → C=C1CCN=C1Cl.F: 42.1 ± 0.6, +6.6 ± 0.6
FC1CN(C=S)NNO1 → F.S=Cn1cco[nH][nH]1: 56.6 ± 0.6, +18.4 ± 0.6
C[C@@H]1[C@@H](Cl)/C(=C/O)[C@@]1(C)F → CC1=C(C)C(Cl)/C1=C/O.F: 61.0 ± 0.7, +15.1 ± 0.7
COCCC(C)(F)CO → COCC/C(C)=C\O.F: 65.1 ± 0.6, +10.6 ± 0.6
CC[C@@H](C)[C@@](C)(F)C(=O)O → CC/C(C)=C(\C)C(=O)O.F: 64.9 ± 0.7, +11.1 ± 0.7
CC=C=C(F)C(F)F → CC=C=C=C(F)F.F: 82.9 ± 0.6, +23.1 ± 0.6
O=C1C[C@@H](F)C[C@H]1O → F.O=C1C=CCC1O: 57.5 ± 0.6, +8.7 ± 0.6
CCCC(C)(C)CCF → C=CC(C)(C)CCC.F: 61.0 ± 0.6, +11.5 ± 0.6
CN(CN)CC(=O)F → CN1CNC(=O)C1.F: 27.1 ± 0.6, -2.9 ± 0.6
O=C(COCCO)C(O)(F)Cl → F.O=C(Cl)C(=O)COCCO: 49.4 ± 0.8, +6.8 ± 0.8
C=C1C/C1=C(\O)F → C=C1CC1=C=O.F: 47.6 ± 0.5, +6.1 ± 0.5
NP1CC(F)(S)C1 → F.[NH2+]=P12CC1([S-])C2: 40.5 ± 0.5, +7.8 ± 0.5
C[C@@H](O)[C@@H](N)CF → CC(O)CC=N.F: 77.0 ± 0.5, +9.8 ± 0.5
CO[C@@]1(F)CC[C@H](O)C1 → COC1=CCC(O)C1.F: 54.3 ± 0.6, +17.4 ± 0.7
C[C@@](F)(CO)[C@H](N)F → C/C(CO)=C(\N)F.F: 71.2 ± 0.6, +19.0 ± 0.6
O=COPCF → C=POC=O.F: 55.9 ± 0.4, +5.1 ± 0.4